Calculated reactions, lowest barriers found (gas phase, no zero-point energy; relative to the pair in contact; products in contact)

Start: C=CF.C=[N+]([O-])[O-]
→ C=CC=[N+]([O-])[O-].F: Ea = 85 ± 2 kJ/mol, ΔE = -111 ± 2 kJ/mol
→ C=[C-]F.C[N+](=O)[O-]: Ea = 127 ± 2 kJ/mol, ΔE = +119 ± 2 kJ/mol  (hydrogen transfer between molecules)
→ C=CO[N+](=C)[O-].[F-]: Ea = 204 ± 2 kJ/mol, ΔE = +27 ± 2 kJ/mol  (substitution at carbon)
Start: FC(F)(F)[CH-]Cl.N
→ [Cl-].[NH3+][CH-]C(F)(F)F: Ea = 188 ± 9 kJ/mol, ΔE = -66 ± 2 kJ/mol  (substitution at carbon)
→ F[C-](F)F.[NH3+][CH-]Cl: Ea = 401 ± 2 kJ/mol, ΔE = +230 ± 2 kJ/mol  (substitution at carbon)